Isomers, calculated energies in kcal/mol (electronic energies, gas phase; best shapes found)

N=CN1N=CCPC1N  0.0
N=CPC/C=N\N=C\N  10.1 ± 0.7
N=CN/N=C\C/P=C/N  10.4 ± 0.6
N=C/N=N/CCPC=N  27.4 ± 0.6
N=CN1N[C]CPC1N  43.0 ± 0.6

CC1CNOCOC1  0.0
C=C(C)COCON  15.5 ± 0.6
C=C(C)COC[NH2+][O-]  33.3 ± 0.6

C/C=C(\[SiH3])CCl  0.0
[SiH3]CC/C=C/Cl  2.4 ± 0.4
[SiH3][C@H]1CC[C@@H]1Cl  4.2 ± 0.4
[SiH3][C@@H]1C[C@@H](Cl)C1  4.5 ± 0.4
[SiH3][C@H]1C[C@@H]1CCl  5.5 ± 0.4

CC1=C(S)C(C)(N)CC1  0.0
C[C@H]1CC[C@](C)(N)C1=S  0.4 ± 0.6
C[C@H]1CC[C@@](C)(N)C1=S  1.1 ± 0.6
CC/C(C)=C(/S)C(C)=N  15.2 ± 0.6
C[C@H]1CC[C@]2(C)N[C@]12S  20.6 ± 0.6

CN1COC1=C=C=S  0.0
C=NCOC#CC=S  19.2 ± 0.6
SC#CC12CN1CO2  32.8 ± 0.6

CCCC(=O)/C(C)=N/C  0.0
CC/C=C(O)\C(C)=N\C  9.2 ± 0.6
C=C/C(O)=C(/C)N(C)C  24.1 ± 0.6
CN/C(C)=C(/O)C1CC1  26.2 ± 0.6
CC[C@H]1C(=O)[C@]1(C)NC  33.7 ± 0.6

C#CC(=O)C(C)(C=S)PN  0.0
C#C[C@H]1ONP[C@@]1(C)C=S  40.2 ± 0.7
C/C1=C\SC=C=CONP1  46.6 ± 0.7
C=C=CONPC(C)=C=S  55.4 ± 0.7
C=C=CC(C)(C=S)PN=O  56.8 ± 2.1

CCCNC(=O)CN  0.0
NCC1(O)CCCN1  10.0 ± 0.6
NCCCC(=O)CN  14.9 ± 0.6
NCCCC1(O)CN1  38.1 ± 0.6

C/C=C/C=O  0.0
CC1C=CO1  26.9 ± 0.2
CC1=[O+][CH-]C1  70.7 ± 0.2
CC1C=[O+][CH-]1  75.7 ± 0.2

C[C@]1(F)O[C@@H]1C#N  0.0
C/C(F)=C(\[O-])C#[NH+]  40.0 ± 0.5
CC1(F)OC1=C=N  40.3 ± 0.5